Calculated relative energies of isomers, kcal/mol (gas phase, no zero-point energy; best shapes found; ±0.6 kcal/mol)

C=C(C)C(C)(C=N)CC  0.0
C=NCC(CC)=C(C)C  7.7
C=C(C)C1(CC)CNC1  13.7
CCC12CN(C1)C2(C)C  43.1